Calculated barriers (electronic energies, gas phase; ±3 kJ/mol)

**C=C[C@@H]1C[C@](O)([C@@H](C)N)S1**

| product | barrier (kJ/mol) |
|---|---|
| C=CC(S)C/C(O)=C(\C)N | 158 |
| C=C[C@@H](S)CC(=O)[C@@H](C)N | 168 |